Easiest reactions found, calculated (gas phase, no zero-point energy; reactants and products apart; ±0.6 kcal/mol)

Start: C[C@@]12OC[C@@H]1C(=S)N2N
- CC1=[N+](N)C([S-])=CCO1: reaction energy -4.4 kcal/mol, barrier 31.2 kcal/mol
- C=O.CC1=CC(=S)N1N: reaction energy 30.1 kcal/mol, barrier 47.4 kcal/mol
- CC1=C(/C(S)=N/N)CO1: reaction energy 4.9 kcal/mol, barrier 48.0 kcal/mol

* * *

Start: C/C(=C\S)O[NH2+][BH-]1C(=N)NC1C
- C/C(=C\[S-])O[NH2+][BH-]1C(N)=[NH+]C1C: reaction energy -5.4 kcal/mol, barrier 4.6 kcal/mol

* * *

Start: C=C=C1NCCC1=S
- C#CC1=C(S)CCN1: reaction energy 2.9 kcal/mol, barrier 32.5 kcal/mol
- C=CC1=NCCC1=S: reaction energy -21.5 kcal/mol, barrier 55.9 kcal/mol
- C=C=C1[NH2+]CC=C1[S-]: reaction energy 35.5 kcal/mol, barrier 62.0 kcal/mol
- C=C=C1NCC=C1S: reaction energy 1.8 kcal/mol, barrier 62.4 kcal/mol
- C=C=C1[NH+]=CCC1[S-]: reaction energy 34.8 kcal/mol, barrier 67.9 kcal/mol

* * *

Start: BOC1(C)CO1.NC(N)=CC=O
- CC1(O[BH2-]/[NH+]=C(N)\C=C/O)CO1: reaction energy -14.5 kcal/mol, barrier 0.3 kcal/mol

* * *

Start: CC(C)([SiH3])P.N#CSCS
- CC(C)(P)[SiH2]/N=C/SCS: reaction energy -31.8 kcal/mol, barrier 48.7 kcal/mol
- CC(C)([SiH3])P/N=C/SCS: reaction energy -19.4 kcal/mol, barrier 66.0 kcal/mol

* * *

Start: NBOC[BH2-][N+]12NC1C2(O)Cl
- BN(COBN)C(O)(Cl)C=N: reaction energy -79.8 kcal/mol, barrier 24.3 kcal/mol
- N=CC(O)(Cl)NBCOBN: reaction energy -95.7 kcal/mol, barrier 28.5 kcal/mol